Calculated reaction energies (electronic energies, gas phase; relative to separate molecules; machine-learned potential, ±0.9 kcal/mol)

Reactant: N=C1[C]OC=N1.OC=C=CC=S
Product: N=C1N=CO[C@@]12/C(=C/O)[C@H]2C=S
Reaction energy: -72 kcal/mol